Loss of acetaldehyde: 12 computed examples (gas phase, no zero-point energy; products apart; closed-shell steps only; from a machine-learned potential, ±0.6 kcal/mol)

reaction energy, barrier in kcal/mol
C=N[C@@H](F)[C@@H](C)O → C/N=C\F.CC=O: 13, 52
C[C@@H](O)C(=C=S)[C@@](C)(N)CF → CC(N)(C=C=S)CF.CC=O: 17, 59
C=CCOC/C=C/OC(C)=O → C=CCOCC=C=O.CC=O: 28, 77
C=N[C@@H](F)[C@@H](C)O → C/N=C/F.CC=O: 14, 52
CC[C@@H]1NNPN1[C@@H](C)O → CC=O.CCC1NNPN1: 13, 48
C=CON(CN)C(C)=N → CC(=N)/N=C\N.CC=O: -42, 41
C[C@@H](O)OC(=S)[C@@H](O)ON → CC=O.NOC(O)C(=O)S: 13, 22
C[C@@H](O)[C@@H]1O[C@H](O)C1(C)C → CC1(C)COC1O.CC=O: 19, 96
C[C@@H](O)C(=C=S)[C@@](C)(N)CF → CC(N)(C#CS)CF.CC=O: 32, 44
C[C@@H](O)C[C@@](C)(Cl)[SiH2]Cl → CC(C)(Cl)[SiH2]Cl.CC=O: 14, 93
CCOC(C)(C#CN)C=O → CC(=C=CN)C=O.CC=O: -4, 43
CCO/C(=C\Br)OC → CC=O.CO/C=C/Br: 10, 101